Loss of formaldehyde, calculated (electronic energies, gas phase; relative to the pair in contact; products in contact; closed-shell steps only)

(reaction energy, barrier; kcal/mol)
- CC(=O)[O-].FC(F)(F)OCN=C=S → C=O.CC(=O)OC(F)(F)F.N#C[S-]: -0.7 ± 0.9, 80.7 ± 0.9
- S=C=NCOc1ccccc1.[Cl-] → C=O.Clc1ccccc1.N#C[S-]: +8.7 ± 0.8, 51.0 ± 0.9
- OCN=C=S.[C-]#N → C=O.N#C[S-].[C-]#[NH+]: +3.9 ± 0.5, 9.4 ± 0.5
- CC(=O)OCN=C=S.[Br-] → C=O.CC(=O)Br.N#C[S-]: +21.4 ± 0.7, 34.0 ± 0.7
- C[S-].OCN=C=S → C=O.CS.N#C[S-]: -8.1 ± 0.5, 6.4 ± 0.5
- C=C[O-].FC(F)(F)OCN=C=S → C=COC(F)(F)F.C=O.N#C[S-]: -11.2 ± 0.9, 68.1 ± 0.8
- C=[N+]([O-])[O-].O=[N+]([O-])/C=C/C1CO1 → C=O.O=N/C=C/C1CO1.O=N[O-]: -17.5 ± 0.9, 27.7 ± 2.2
- CC(=O)OCN=C=S.[Cl-] → C=O.CC(=O)Cl.N#C[S-]: +14.6 ± 0.6, 28.9 ± 0.7
- C=C[O-].OCN=C=S → C=O.CC=O.N#C[S-]: -14.4 ± 0.6, 11.4 ± 0.6
- S=C=NCOc1ccccc1.[C-]#N → C=O.N#C[S-].N#Cc1ccccc1: -28.5 ± 0.9, 30.6 ± 0.9